Calculated reactions (electronic energies, gas phase; closed-shell steps only; machine-learned potential, ±0.03 eV)

COC(C[NH2:3])(C(F)(F)F)[O:1][CH3:2]>>COC(C[NH:3][CH3:2])(C(F)(F)F)[OH:1]
broken O1–C2, N3–H4; formed O1–H4, C2–N3
barrier 2.86 eV

CO[C:1](C(F)(F)F)([O:2]C)[CH2:3][NH2:4]>>CO[C:1]C(F)(F)F.C[OH:2].[CH2:3]=[NH:4]
broken C1–O2, C1–C3, N4–H5; formed O2–H5
barrier 3.93 eV

COC(CN)(O[CH3:1])[C:2](F)(F)[F:3]>>COC1(CN)O[CH2:1][C:2]1(F)F.[FH:3]
broken C1–H4, C2–F3; formed C1–C2, F3–H4
barrier 4.42 eV

CO[C:1](CN)([O:2][CH3:3])[C:4](F)(F)F>>CO[C:1](CN)=[O:2].F[C:4](F)(F)[CH3:3]
broken C1–C4, O2–C3; formed C3–C4
barrier 4.50 eV